Isomers by computed energy, kcal/mol (gas phase, no zero-point energy; best shapes found; ±0.5 kcal/mol)

isomer,energy
Cc1oc(Cl)cp1,0.0
CC(=O)P1C=C1Cl,37.9
CC(=O)PC#CCl,39.3
C/C(O)=P\C#CCl,43.0
C=C(O)PC#CCl,49.6
CC1OC(Cl)=C=P1,61.6